Isomers, calculated energies in kcal/mol (electronic energies, gas phase; best shapes found; ±0.8 kcal/mol)

COB(C#N)n1nccc1C  0.0
COB(C#N)c1ccnn1C  16.8
COB(C#N)C1=C(C)N=NC1  37.5
COB(C#N)C1C=NN=C1C  37.9
COB(C#N)C1=NN=CC1C  41.2
COB(C#N)C1(C)C=CN=N1  45.6